Computed barriers and reaction energies (electronic energies, gas phase; ±0.8 kcal/mol)

CC1=[CH:1]CC([SH:2])[C:3](C#N)=C1Cl>>CC1=C(Cl)[C@@:3]2(C#N)[C@@H](C[CH2:1]1)[S:2]2
broken S2–H4; formed C1–H4, S2–C3
Ea = 37.0 kcal/mol, ΔE = 2.7 kcal/mol

CC1=C[CH2:1]C(S)[C:2](C#N)=C1Cl>>CC1=C(Cl)[C@@H:2](C#N)[C@H](S)[CH:1]=C1
broken C1–H3; formed C2–H3
Ea = 48.2 kcal/mol, ΔE = 2.3 kcal/mol

CC1=[CH:1][CH2:2]C(S)[C:3](C#N)=C1Cl>>CC1=C(Cl)[C@:3]2(C#N)[C@H](S)[C@@H:2]2[CH2:1]1
broken C2–H4; formed C1–H4, C2–C3
Ea = 60.8 kcal/mol, ΔE = 12.3 kcal/mol

CC1=[CH:1]C[CH:2](S)[C:3](C#N)=C1Cl>>CC1=C(Cl)[C@H:3](C#N)[C@@:2]2(S)C[C@@H:1]12
broken C2–H4; formed C1–C2, C3–H4
Ea = 66.8 kcal/mol, ΔE = 12.8 kcal/mol

CC1=CC[CH:1]([SH:2])[C:3](C#[N:4])=C1Cl>>C/C(=C/C[CH:1]=[S:2])C(Cl)=[C:3]=C=[NH:4]
broken C1–C3, S2–H5; formed N4–H5
Ea = 74.7 kcal/mol, ΔE = 60.6 kcal/mol

CC1=[CH:1]CC(S)C(C#[N:2])=C1Cl>>CC1=C(Cl)C2=C=[N:2][C@@H:1]1C[C@@H]2S
formed C1–N2
Ea = 85.6 kcal/mol, ΔE = 76.0 kcal/mol